Loss of ketene: 6 computed examples (gas phase, no zero-point energy; products apart; closed-shell steps only; from a machine-learned potential)

(reaction energy; kcal/mol)
C=C(O)OC1(CO)CO1 → C=C=O.OCC1(O)CO1: 10.5 ± 0.4
C=C(O)OC1(CO)CO1 → C=C=O.O=C(CO)CO: -8.8 ± 0.4
CCCC/N=C(/C)C(C)=O → C/C=N/CCCC.C=C=O: 24.4 ± 0.7
C#CON(C)C(C)CC → C=C=O.C=NC(C)CC: -53.6 ± 0.6
CC(=O)Oc1c[n+](C)[c-]n1C → C=C=O.Cn1[c-][n+](C)cc1O: 36.4 ± 0.8
C=C(O)O/C(CC)=N\NC → C=C=O.CCC(=O)NNC: -2.2 ± 0.7